Isomers by computed energy, eV (electronic energies, gas phase; best shapes found; ±0.02 eV)

isomer,energy
CC(=N)B(O)CF,0.00
CC(=O)NBCF,0.02
CC(=O)B(N)CF,0.04
CB(CF)C(=N)O,1.33
CC1(O)NB1CF,1.87

isomer,energy
CSC/C(N)=N/O,0.00
CS/C=C(\N)NO,0.78
CS/C=C(\[NH3+])[N-]O,2.24